Easiest reactions found, calculated (gas phase, electronic energies; relative to separate molecules)

product, barrier, reaction energy (kcal/mol)

# C=CO.CC(=O)NC1C=CCC1
CC(=O)N[C@@H]1CCC[C@H]1CC=O	30.1 ± 0.8	-31.2 ± 0.8  (addition)
CC(=O)NC1=C[C@@H]([C@H](C)O)CC1	39.4 ± 0.8	-28.4 ± 0.8  (addition)
CC(=O)N[C@@H]1CC=C[C@H]1CCO	41.1 ± 0.8	-22.5 ± 0.8  (addition)
CC(=O)N[C@@H]1CC=C[C@@H]1CCO	44.1 ± 0.9	-19.0 ± 0.8  (addition)

* * *

# C1=CC(c2cccs2)CC1.C=CO
O=CC[C@@H]1CCC[C@H]1c1cccs1	32.8 ± 0.9	-31.5 ± 0.9  (addition)
C[C@@H](O)[C@H]1C=C(c2cccs2)CC1	37.2 ± 0.9	-30.5 ± 0.9  (addition)
C[C@@H](O)[C@@H]1C=C(c2cccs2)CC1	37.5 ± 0.9	-30.4 ± 0.9  (addition)

* * *

# C=CO.FC(F)(F)OC1C=CCC1
O=CC[C@@H]1CC[C@@H](OC(F)(F)F)C1	25.5 ± 0.9	-31.2 ± 0.9  (addition)
O=CC[C@@H]1CCC[C@H]1OC(F)(F)F	28.7 ± 0.9	-30.2 ± 0.9  (addition)
C[C@@H](O)[C@H]1C=C(OC(F)(F)F)CC1	41.2 ± 0.9	-23.4 ± 0.9  (addition)
C[C@@H](O)[C@H]1CC=C[C@@H]1OC(F)(F)F	86.5 ± 0.9	-23.5 ± 0.9  (addition)

* * *

# C1=CCCC1.C=CO
O=CCC1CCCC1	27.3 ± 0.3	-30.6 ± 0.3  (addition)
C[C@@H](O)[C@H]1C=CCC1	38.9 ± 0.3	-24.0 ± 0.3  (addition)
C[C@@H](O)[C@@H]1C=CCC1	41.6 ± 0.4	-25.0 ± 0.3  (addition)
OCCC1C=CCC1	42.2 ± 0.3	-20.6 ± 0.3  (addition)